Calculated reactions (electronic energies, gas phase; relative to separate molecules; closed-shell steps only; machine-learned potential, ±0.8 kcal/mol)

C1=CCC=C1.CC(=O)NCN

| product | barrier (kcal/mol) |
|---|---|
| C[C@@]1(NCN)O[C@@H]2C=C[C@H]1C2 | 42.3 |
| CC(=O)NCNC1C=CCC1 | 47.5 |
| C=C(NCN)OC1C=CCC1 | 50.4 |
| CC(=O)N(CN)C1C=CCC1 | 59.5 |

* * *

CSNC(C)=O.Nc1ccccc1

| product | barrier (kcal/mol) |
|---|---|
| CSN[C@@](C)(O)[C@H]1C=CC=CC1=N | 44.2 |
| CC(=O)Nc1ccccc1.CSN | 53.8 |
| CSN[C@@H](C)O[C@@H]1C=CC=CC1=N | 75.2 |

* * *

C=C1CC(O)(CC)N1N

| product | barrier (kcal/mol) |
|---|---|
| CCC(=O)C/C(C)=N/N | 34.2 |

* * *

CC(N)=O.CP(C)C

| product | barrier (kcal/mol) |
|---|---|
| CP(C)CC(C)(N)O | 72.1 |
| CC(=O)CP(C)C.N | 76.5 |

* * *

CS.N#Cc1ccc(CC(N)=O)cc1

| product | barrier (kcal/mol) |
|---|---|
| CSC(=N)c1ccc(CC(N)=O)cc1 | 50.8 |

* * *

CC(=O)Nc1ccccc1.[SiH4]

| product | barrier (kcal/mol) |
|---|---|
| CC(Nc1ccccc1)O[SiH3] | 36.2 |
| CC(=O)NC1=CCC=CC1[SiH3] | 48.1 |
| CC(=O)NC1=CC([SiH3])C=CC1 | 48.3 |
| CC=O.[SiH3]Nc1ccccc1 | 48.9 |
| CC(=O)N[C@H]1C=C[C@H]([SiH3])C=C1 | 48.9 |
| CC(=O)NC1([SiH3])C=CCC=C1 | 49.1 |